Calculated reaction energies (gas phase, no zero-point energy; products apart; closed-shell steps only; from a machine-learned potential, ±3 kJ/mol)

{
  "reactant": "N#C[C@](N)(CF)[C@H]1CO1",
  "reactions_kj_mol": [
    {
      "product": "N#CC(N)(CF)CC=O",
      "reaction_energy": -95
    },
    {
      "product": "CC(=O)C(N)(C#N)CF",
      "reaction_energy": -109
    }
  ]
}
{
  "reactant": "C#CCC(N)(C#N)CC1CC1",
  "reactions_kj_mol": [
    {
      "product": "C=C=CN=C=C(N)CC1CC1",
      "reaction_energy": 146,
      "type": "[3,3] sigmatropic shift"
    },
    {
      "product": "C=C1CC(C#N)(CC2CC2)N1",
      "reaction_energy": -37
    },
    {
      "product": "C#CC.N#CC(=N)CC1CC1",
      "reaction_energy": 81
    }
  ]
}
{
  "reactant": "CN(C)C(N)(C#N)CC#N",
  "reactions_kj_mol": [
    {
      "product": "CN(C)C1(C#N)CC(=N)N1",
      "reaction_energy": 48
    }
  ]
}
{
  "reactant": "CC#CCC(N)C#N",
  "reactions_kj_mol": [
    {
      "product": "CC#CCC(=N)C=N",
      "reaction_energy": 38
    },
    {
      "product": "C/C=C1\\CC(C#N)N1",
      "reaction_energy": -14
    },
    {
      "product": "CC1=CCC(N)=C=N1",
      "reaction_energy": 113
    }
  ]
}
{
  "reactant": "COC(=O)CC(N)(C#N)C(=O)OC",
  "reactions_kj_mol": [
    {
      "product": "COC(=O)C(N)(C#N)/C=C(\\O)OC",
      "reaction_energy": 121,
      "type": "[1,3] hydrogen shift"
    },
    {
      "product": "CO.COC(=O)C(N)(C#N)C=C=O",
      "reaction_energy": 192,
      "type": "loss of methanol"
    },
    {
      "product": "C=O.COC(=O)CC(N)([C]O)C#N",
      "reaction_energy": 362,
      "type": "loss of formaldehyde"
    }
  ]
}